Lowest calculated barriers found (electronic energies, gas phase; relative to separate molecules; ±4 kJ/mol)

reaction, barrier, reaction energy (kJ/mol)
CC(=O)OCC=O.c1ccncc1 >> CC(=O)OC[C@@H]1O[C@H]2C=C[C@@H]1N=C2  151  62
CC(=O)OCC=O.c1ccncc1 >> C[C@@]1(OCC=O)O[C@@H]2C=C[C@H]1N=C2  230  142
CC(=O)OCC=O.c1ccncc1 >> CC(=O)O/C=C/OC1C=NC=CC1  254  122